Computed activation energies (electronic energies, gas phase; closed-shell steps only)

**CCC[B-](Cl)(C=[NH2+])CC**
1. CCCC(N)B(Cl)CC; Ea = 47 ± 3 kJ/mol
2. CCCB(Cl)C(N)CC; Ea = 65 ± 3 kJ/mol
3. CCCB(C=N)CC.Cl; Ea = 186 ± 3 kJ/mol
4. CC.CCCB(Cl)C=N; Ea = 196 ± 3 kJ/mol
5. CCB(Cl)CC(N)CC; Ea = 292 ± 3 kJ/mol


**CC[C@@]1([C@@H](C)S)CCCS1**
1. CC/C(CCCS)=C(\C)S; Ea = 300 ± 3 kJ/mol
2. C/C=C(/CCCS)C(C)S; Ea = 307 ± 9 kJ/mol
3. CC=S.CCC1CCCS1; Ea = 321 ± 3 kJ/mol
4. CC/C(=C\CCS)C(C)S; Ea = 326 ± 9 kJ/mol
5. C/C(S)=C1\CCCS1.CC; Ea = 474 ± 3 kJ/mol